Calculated reactions (gas phase, no zero-point energy; relative to separate molecules; closed-shell steps only)

From CC(Cl)CBr.COP1=[O+]OC(=O)C=1[S-]
1. COP1OOC(O)=C1S[C@@H](Br)[C@H](C)Cl; activation energy 1.96 ± 0.04 eV

* * *

From C=CN1NC1C.C[C@@H]1OC[C@H]1N
1. C[C@@H]1OC[C@H]1NCCN1N[C@@H]1C; activation energy 2.53 ± 0.04 eV

* * *

From C=CC(=O)C1=CC(F)NCC1
1. C=CC(=O)C1=CC=NCC1.F; activation energy 1.68 ± 0.03 eV

* * *

From C=C(NN)[SiH2]CCCl
1. C/C(=N/N)[SiH2]CCCl; activation energy 2.52 ± 0.02 eV
2. C=C=N.N[SiH2]CCCl; activation energy 2.53 ± 0.02 eV
3. NN[C@@H]1C[Si@@H]1CCCl; activation energy 3.58 ± 0.09 eV
4. C=C=NN.[SiH3]CCCl; activation energy 3.70 ± 0.03 eV

* * *

From CC1C=C(Br)C1
1. C=C(Br)/C=C/C; activation energy 1.46 ± 0.02 eV
2. C=C(Br)/C=C\C; activation energy 1.70 ± 0.02 eV
3. CC1C=C1CBr; activation energy 3.40 ± 0.02 eV

* * *

From CCC(O)NP.N/C=C\OO
1. CC[C@@H](O)NP[C@@H](N)COO; activation energy 1.71 ± 0.03 eV

* * *

From CC(S)OCCl.N#C/N=N/S
1. CC(OCCl)SN(S)N=C=N; activation energy 1.92 ± 0.03 eV

* * *

From C=C(/C=N\C)NC(C)(C)N
1. C/N=C\C(C)=N.CC(C)=N; activation energy 1.83 ± 0.03 eV
2. C=C(N)/C=N\C.CC(C)=N; activation energy 2.31 ± 0.03 eV
3. C=C(/C=N\C)N=C(C)C.N; activation energy 2.39 ± 0.03 eV
4. C=C1NC(C)(C)NC1NC; activation energy 2.92 ± 0.03 eV
5. C.C=C(/C=N\C)NC(C)=N; activation energy 3.77 ± 0.03 eV